Isomers by computed energy, kcal/mol (gas phase, electronic energies; best shapes found)

CC/C(=N/NC)C(=O)O < CCC1=NN(C)C1(O)O < CC/C(N=N)=C(\O)OC
0.0, 29.7 ± 0.6, 35.2 ± 0.6

C[C@H](F)[C@]1(C)CN(C)[C@H](O)[SiH2]1 < CNC[C@@](C)([C@H](C)F)[Si@@H]1CO1 < CNC[C@]1(C)[SiH2][C@@H](O)C[C@@H]1F < CNC[C@](C)([SiH2]C=O)[C@H](C)F < CNC[C@](C)(/[SiH]=C\O)[C@H](C)F
0.0, 1.1 ± 0.8, 1.8 ± 0.8, 9.1 ± 0.8, 34.3 ± 0.8

NC1(F)CC=NO1 < C=C(F)/[NH+]=C\N[O-] < F[C@]12C[C@H](NO1)N2
0.0, 37.7 ± 0.5, 42.3 ± 0.5

NC1CC=CCS1 < NCC1C=CCS1 < C/C=C\CSC=N ≈ N/C=C\C=C/CS < N=CC/C=C\CS
0.0, 1.8 ± 0.5, 13.3 ± 0.5, 13.3 ± 0.5, 17.0 ± 0.5

CNC(=O)C(C)C < CCCC(=O)NC < C/N=C(\O)C(C)C < CCC/C(O)=N/C < CN[C@]1(O)C[C@@H]1C
0.0, 0.8 ± 0.5, 15.1 ± 0.5, 16.1 ± 0.5, 37.7 ± 0.5

COC(C)/C=C(\O)C=O < COC(C)/C([C]O)=C/O < CO[C@H](C)C1=C(O)[C@@H]1O
0.0, 42.8 ± 0.4, 43.7 ± 0.4